Addition, calculated barrier and reaction energy (electronic energies, gas phase; relative to separate molecules; closed-shell steps only; machine-learned potential)

(barrier, reaction energy; kJ/mol)
- C=C/C=C/C(=O)O.C=P → C=C/C=C/C(=O)OPC: 64 ± 3, -139 ± 3
- C=CC.CN → CNC(C)C: 206 ± 1, -85 ± 1
- Br.C/C=C/S(C)=O → CC(Br)[CH-][S+](C)O: 18 ± 2, 14 ± 2
- C=C(C)S(C)(=O)=O.P → C=C(C)S(C)(=O)(O)P: 236 ± 2, 208 ± 2
- C/C=C/C(C)C.c1ccncc1 → C=C[C@H](C(C)C)[C@H]1C=CN=CC1: 237 ± 4, 60 ± 4
- C=C/C=C/B(O)O.CC(=O)O → CC(=O)OCC/C=C/B(O)O: 239 ± 3, -46 ± 3
- C=C/C=C/B(O)O.CC(=O)O → C=C(O)OC(C)/C=C/B(O)O: 205 ± 3, 55 ± 3
- C=C(C)OC(F)(F)F.Oc1ccccc1 → C=C(C[C@@H]1C=C[C@@H](O)C=C1)OC(F)(F)F: 360 ± 5, 72 ± 4
- C/C=C\Cc1ccccc1.C=CO → C=COC1(C/C=C\C)C=CC=CC1: 252 ± 3, 77 ± 2
- C=C/C=C/C(N)=O.Cl → C/C=C\C(Cl)C(N)=O: 115 ± 2, -52 ± 2